Isomers by computed energy, kcal/mol (gas phase, no zero-point energy; best shapes found; from a machine-learned potential)

| isomer | energy |
|---|---|
| CC1(CCl)SCCC/C1=C/Cl | 0 |
| C/C(CCl)=C(/CCl)CCC=S | 15 ± 1 |
| C/C(CCl)=C(\CCl)CCC=S | 16 ± 1 |
| C=C(CCl)/C(=C\Cl)CCCS | 18 ± 1 |
| C=CC/C(=C/Cl)C(C)(S)CCl | 22 ± 1 |

---

| isomer | energy |
|---|---|
| N=C1SCCN=C1F | 0 |
| C=C/N=C(/F)C(N)=S | 10 ± 1 |
| N#C/C(F)=N\CCS | 10 ± 1 |
| C=C/N=C(/F)C(=N)S | 20 ± 1 |
| [NH-]C1=C(F)NCC=[S+]1 | 52 ± 2 |
| [NH-]C1=C(F)N=CC[SH+]1 | 67 ± 1 |

---

| isomer | energy |
|---|---|
| BrCSC1CCBO1 | 0 |
| BrCOC1CCBS1 | 11 ± 1 |
| S=CCCBOCBr | 13 ± 1 |
| SBC/C=C/OCBr | 31 ± 1 |
| BrCOC1=[S+][BH2-]CC1 | 38 ± 1 |

---

| isomer | energy |
|---|---|
| NOC1=C(O)PC1=O | 0 |
| NOC(=C=O)C(=O)P | 11 ± 1 |
| NOC(=C=O)C(O)=P | 18 ± 1 |
| NO/C(C=O)=C1\OP1 | 21 ± 1 |

---

| isomer | energy |
|---|---|
| C[C@]1(N)CC[Si@@]1(C)O | 0 |
| CC(N)CC[Si](C)=O | 16 ± 1 |
| CCC(C)(N)[Si](C)=O | 19 ± 1 |

---

| isomer | energy |
|---|---|
| FC(F)(F)N1CCCO1 | 0 |
| FN1CCCOC1(F)F | 9 ± 1 |
| C=CCN(O)C(F)(F)F | 10 ± 1 |
| C=CCONC(F)(F)F | 15 ± 1 |
| FCCCON=C(F)F | 22 ± 1 |

---

| isomer | energy |
|---|---|
| C[Si@]1(Cl)CCO[C@H]1S | 0 |
| C[Si](Cl)(C=O)CCS | 3 ± 1 |
| C[Si](Cl)(C=S)CCO | 7 ± 1 |
| C=C[Si@](C)(Cl)[C@@H](O)S | 9 ± 1 |

---

| isomer | energy |
|---|---|
| CC(O)C/C=C\C=O | 0 |
| C=CCC(O)CC=O | 1 ± 1 |
| C[C@H]1C[C@@H](CC=O)O1 | 7 ± 1 |
| C[C@H]1C[C@@H](/C=C/O)O1 | 16 ± 1 |

---

| isomer | energy |
|---|---|
| CC[C@H]1S[C@H](O)C(C)(C)S1 | 0 |
| CCC(SC=O)SC(C)C | 7 ± 1 |
| CCC(S)SC(C)(C)C=O | 12 ± 1 |
| CCC(O)SC(C)(C)C=S | 19 ± 1 |

---

| isomer | energy |
|---|---|
| CC(=O)NCC=C=C=S | 0 |
| CC(=N)OC1=CCC1=S | 6 ± 1 |
| C=CC(=C=S)OC(C)=N | 11 ± 1 |
| C=CC(=C=S)OC(=C)N | 23 ± 1 |
| C=CC1=[O+]C(=N)CC1[S-] | 25 ± 2 |